Computed reactions and their energies (gas phase, no zero-point energy; machine-learned potential, ±0.5 kcal/mol)

product, reaction energy (kcal/mol)

CBC/C=N\C#N
C=CN=C=NBC	-16.2
CBN=C1CC=N1	-4.0
CB1CC=NC=N1	-26.7
CB1CCN=C=N1	-14.9
CB1CC=N[C]N1	1.3
CB/C=C\N=C=N	5.6
CC1=NBCC=N1	-21.3